Loss of water: 15 computed examples (gas phase, no zero-point energy; products apart; closed-shell steps only; machine-learned potential, ±0.6 kcal/mol)

(reaction energy, barrier; kcal/mol)
CO[C@@H](N(N)N)[C@@](C)(N)O → COC(C(C)=N)N(N)N.O: 14, 45
CCC(C)(C)NC(O)CS → CCC(C)(C)/N=C/CS.O: 11, 52
C[C@@H]1CCC[C@H](CBr)[C@@]1(O)P → C[C@@H]1CCC[C@H](CBr)C1=P.O: 9, 52
C=C(N)C(C)N(C)O → C=C(N)/C(C)=N/C.O: -28, 59
CC(O)C1=C(Cl)OCC1 → C=CC1=C(Cl)OCC1.O: 10, 66
C[C@H](O)[C@H](C)C(O)(O)CF → C/C=C(\C)C(O)(O)CF.O: 15, 68
C=CC(C)(O)C=N → C=CC(=C)C=N.O: 13, 71
C[C@@H](O)C[C@H]1CCS1 → C=CCC1CCS1.O: 16, 71
C[C@@]1(N)C[BH2-][NH2+][C@@]1(C)O → C=C1[NH2+][BH2-]CC1(C)N.O: 18, 72
CC(O)COC(=O)S → C=CCOC(=O)S.O: 17, 73
CCO[C@@H](C)[C@H](C)O → C/C=C(\C)OCC.O: 12, 77
CN[C@@H]1[C@](C)(F)[C@]1(C)O → C=C1[C@H](NC)[C@]1(C)F.O: 27, 78
C=C(N)C(C)N(C)O → C=NC(C)C(=C)N.O: -22, 82
C=CC(C)(O)C=N → C=CC(C)=C=N.O: 18, 83
C=C[C@@H](C)[C@@H](C)CC(=C)O → C#CC[C@H](C)[C@H](C)C=C.O: 28, 83